Calculated relative energies of isomers, kcal/mol (electronic energies, gas phase; best shapes found; from a machine-learned potential)

| isomer | energy |
|---|---|
| C/N=C\SC(=N)C(C)=S | 0.0 |
| CC(=C=N)SN(C)C=S | 9.4 ± 0.6 |
| CN(C=S)SC1(C)C=N1 | 26.9 ± 0.6 |

| isomer | energy |
|---|---|
| C=C(CO)NC=O | 0.0 |
| C=C1NCOC1O | 13.2 ± 0.5 |
| O/C=C1/COCN1 | 18.8 ± 0.5 |
| C=N/C(=C\O)CO | 20.5 ± 0.5 |

| isomer | energy |
|---|---|
| CC1(O)COCCO1 | 0.0 |
| CC1(CO)OCCO1 | 3.5 ± 0.3 |
| C=C(CO)OCCO | 20.9 ± 0.3 |

| isomer | energy |
|---|---|
| C[C@H]1[C@@H](C)N(C)[C@H]1C | 0.0 |
| C=C[C@@H](C)[C@@H](C)NC | 0.4 ± 0.6 |
| CC1[C@@H](C)N(C)[C@@H]1C | 1.9 ± 0.6 |

| isomer | energy |
|---|---|
| N#CC1(Cl)CS1=S | 0.0 |
| [S-][N+]#CC1(Cl)CS1 | 12.8 ± 0.5 |
| ClC1=C=NSSC1 | 17.7 ± 0.5 |

| isomer | energy |
|---|---|
| CC/N=C(\C#N)SCOC | 0.0 |
| C=C/N=C(/C=N)SCOC | 15.3 ± 0.7 |
| C=C/N=C(\C=N)SCOC | 17.3 ± 0.7 |
| C[CH-]/[NH+]=C(/C#N)SCOC | 20.4 ± 0.7 |
| C/C=N\C(=C=N)SCOC | 27.2 ± 0.7 |

| isomer | energy |
|---|---|
| C/C(CO)=C(/O)c1ccco1 | 0.0 |
| C/C(CO)=C(/O)C#CCC=O | 33.5 ± 0.5 |
| C=C(CO)C(O)=C=CCC=O | 35.1 ± 0.5 |
| C/C(CO)=C1/O/C1=C/CC=O | 52.3 ± 0.5 |

| isomer | energy |
|---|---|
| C=C1COP(C)C1=C | 0.0 |
| C=C1PCC/C1=C\O | 8.7 ± 0.6 |
| C=C(C=O)C(=C)PC | 17.9 ± 0.6 |
| CPC1=C(C=O)CC1 | 23.3 ± 0.6 |
| C=C1C(=C)P(C)C1O | 24.2 ± 0.6 |
| C=[PH]=C(C)C(=C)C=O | 54.0 ± 0.6 |

| isomer | energy |
|---|---|
| CCC(C)(C=O)CC | 0.0 |
| CC/C=C(\CC)OC | 16.9 ± 0.3 |
| CCC(=COC)CC | 19.8 ± 0.3 |

| isomer | energy |
|---|---|
| CC1=CCCC(N)=C1 | 0.0 |
| C=CC1C=C(N)CC1 | 10.1 ± 0.6 |
| C=CC1=CCCC1N | 11.0 ± 0.6 |
| C=C=C1CCC(N)C1 | 26.4 ± 0.6 |
| C=C1[C@H]2[C@@H]1CC[C@@H]2N | 30.8 ± 0.6 |
| C=C1[C@@H](CC)[C@H]1C=N | 42.5 ± 0.6 |
| C=C1CC1CCC=N | 44.9 ± 0.6 |
| CC1=CC1CCC=N | 56.3 ± 0.6 |